Isomers by computed energy, kcal/mol (electronic energies, gas phase; best shapes found)

| isomer | energy |
|---|---|
| C=C=NCNS | 0.0 |
| [C]1CSNCN1 | 10.3 ± 0.4 |
| C#CNCNS | 13.1 ± 0.4 |
| C=C=[NH+]CN[S-] | 42.3 ± 2.0 |